Addition, calculated (gas phase, no zero-point energy; relative to separate molecules; closed-shell steps only; from a machine-learned potential)

barrier in kcal/mol
C=P.CS(=O)(=O)CN=C=S>>CPOS(C)(=O)=CN=C=S  35.6 ± 0.7
F.Fc1ccc(CN=C=S)cc1>>FC1=CC=C(CN=C=S)CC1F  65.2 ± 0.8
CP(C)C.CS(=O)(=O)CN=C=S>>CP(C)CC(=S)NCS(C)(=O)=O  74.4 ± 0.8
CC#CCN=C=S.c1c[nH]cn1>>C=C=C(CN=C=S)C1NC=CN1  36.5 ± 0.9
C=CCCN=C=S.C=P>>C=PCCCCN=C=S  26.6 ± 0.6
BO.CCN=C=S>>CCN(BO)C=S  14.2 ± 0.5
Br.N#Cc1ccc(CN=C=S)cc1>>N#C[C@@H]1C=CC(CN=C=S)=C[C@H]1Br  51.1 ± 1.0
C1=CCC=C1.O=CCN=C=S>>O=C(CN=C=S)C1C=CCC1  37.7 ± 0.8
C1=CCC=C1.FCCN=C=S>>F[C@@H](CN=C=S)[C@@H]1C=CCC1  56.4 ± 0.8
C=CC=C.OCCN=C=S>>C=CC(C)OCCN=C=S  50.2 ± 0.7
S=C=NCC1CO1.c1cc[nH]c1>>S=C(/N=C/[C@@H]1CO1)[C@H]1CC=CN1  44.7 ± 0.8
C[Si](C)(C)CN=C=S.NO>>C[Si](C)(C)C/N=C(/S)ON  42.2 ± 0.7
OCCN=C=S.Oc1ccccc1>>O=C1C=CC=CC1C(=S)NCCO  30.9 ± 0.9
C#N.CN=C=S>>C=NC(=S)N=C  53.6 ± 0.4
BO.CC(C)CN=C=S>>CC(C)CN(BO)C=S  15.2 ± 0.7